Calculated start, saddle point and product (gas phase, no zero-point energy; from a machine-learned potential, ±4 kJ/mol)

N=C1C(CC=O)=CNCC1O → O[C@H]1CC2=CNC[C@H](O)C2=N1

21
reactant, positions in Å
N -1.718 0.855 0.846
C -0.541 0.601 0.394
C -0.118 -0.770 0.185
C -1.074 -1.855 0.545
C -2.260 -1.945 -0.392
O -2.270 -1.521 -1.521
C 1.108 -1.018 -0.331
N 1.988 -0.044 -0.710
C 1.449 1.276 -0.964
C 0.503 1.675 0.149
O 1.283 1.880 1.318
H -1.860 1.861 0.928
H -1.465 -1.720 1.555
H -0.583 -2.833 0.520
H -3.142 -2.468 0.016
H 1.462 -2.035 -0.448
H 2.747 -0.336 -1.296
H 2.263 1.995 -1.020
H 0.886 1.294 -1.905
H -0.005 2.601 -0.141
H 0.687 1.910 2.071

21
transition state, 171 kJ/mol above the reactant
N -1.752 0.300 0.473
C -0.463 0.331 0.218
C 0.116 -0.949 0.039
C -0.986 -1.975 0.111
C -2.260 -1.094 0.175
O -2.873 -0.744 -0.987
C 1.453 -1.052 -0.192
N 2.238 0.055 -0.286
C 1.614 1.314 -0.665
C 0.353 1.586 0.134
O 0.740 1.996 1.437
H -2.497 0.567 -0.382
H -0.907 -2.598 1.003
H -1.028 -2.617 -0.768
H -2.937 -1.419 0.974
H 1.952 -2.006 -0.293
H 3.187 -0.081 -0.580
H 2.320 2.125 -0.506
H 1.330 1.282 -1.723
H -0.217 2.374 -0.367
H -0.046 2.010 1.988

21
product, -28 kJ/mol relative to the reactant
N -1.711 0.448 0.349
C -0.438 0.413 0.166
C 0.134 -0.887 -0.088
C -1.002 -1.866 0.009
C -2.214 -0.921 0.136
O -2.938 -0.959 -1.077
C 1.466 -1.028 -0.244
N 2.308 0.060 -0.219
C 1.733 1.365 -0.493
C 0.468 1.603 0.313
O 0.836 1.766 1.675
H -3.498 -0.178 -1.090
H -0.915 -2.504 0.888
H -1.121 -2.497 -0.870
H -2.867 -1.185 0.970
H 1.943 -1.992 -0.358
H 3.229 -0.092 -0.588
H 2.463 2.134 -0.247
H 1.462 1.453 -1.552
H -0.030 2.500 -0.063
H 0.025 1.769 2.190

Bond lengths, start to saddle to product (Å; atoms in order): N1–H12 1.02, 1.16, 2.38; N1–C5 3.11, 1.51, 1.47; O6–H12 4.20, 1.49, 0.96


C=[N+]([O-])[O-].CP(C)C1=CC(=O)C=CC1=O → C=[N+]([O-])OP(C)C1(C)C=C([O-])C=CC1=O

26
reactant, positions in Å
O -0.553 -2.167 1.050
C -1.377 -1.808 0.226
C -2.573 -2.666 0.012
C -3.542 -2.334 -0.848
C -3.443 -1.082 -1.624
O -4.328 -0.763 -2.407
C -2.246 -0.248 -1.423
C -1.242 -0.550 -0.571
P 0.207 0.628 -0.508
C 1.559 -0.575 -0.796
C 0.318 0.863 1.310
H -2.602 -3.571 0.605
H -4.420 -2.941 -1.013
H -2.201 0.656 -2.020
H 1.489 -1.438 -0.136
H 1.535 -0.895 -1.839
H 2.487 -0.032 -0.599
H -0.612 1.308 1.669
H 0.507 -0.067 1.840
H 1.131 1.566 1.484
C 3.466 3.175 1.522
N 3.299 2.233 0.606
O 3.935 1.123 0.680
O 2.464 2.410 -0.361
H 2.917 4.090 1.391
H 4.182 2.984 2.300

26
transition state, 210 kJ/mol above the reactant
O -0.394 -1.544 1.556
C -1.125 -1.373 0.587
C -2.167 -2.359 0.270
C -2.928 -2.243 -0.829
C -2.847 -1.092 -1.769
O -3.673 -1.059 -2.713
C -1.899 -0.107 -1.451
C -1.000 -0.201 -0.352
P 0.016 1.249 -0.076
C 0.851 -0.694 -1.054
C 0.319 1.208 1.725
H -2.245 -3.196 0.953
H -3.674 -2.988 -1.080
H -1.881 0.791 -2.058
H 0.413 -1.658 -1.287
H 1.061 -0.127 -1.954
H 1.676 -0.750 -0.350
H -0.630 1.045 2.233
H 1.000 0.410 2.009
H 0.736 2.171 2.014
C 3.436 2.644 0.972
N 2.892 1.548 0.507
O 3.223 0.382 0.818
O 1.892 1.731 -0.402
H 3.042 3.580 0.625
H 4.261 2.529 1.653

26
product, -27 kJ/mol relative to the reactant
O 1.424 -2.217 0.030
C 0.371 -1.620 -0.141
C -0.838 -1.984 0.611
C -2.057 -1.666 0.145
C -2.303 -0.907 -1.118
O -3.498 -0.806 -1.500
C -1.166 -0.399 -1.751
C 0.220 -0.536 -1.170
P 0.110 1.214 -0.570
C 1.321 -0.618 -2.216
C -1.007 1.272 0.885
H -0.689 -2.597 1.492
H -2.955 -1.995 0.657
H -1.265 0.079 -2.716
H 1.267 -1.584 -2.724
H 1.191 0.173 -2.954
H 2.303 -0.524 -1.754
H -2.040 1.193 0.554
H -0.797 0.516 1.636
H -0.854 2.262 1.319
C 2.129 2.276 2.437
N 1.763 1.296 1.655
O 1.581 0.112 1.960
O 1.585 1.678 0.320
H 2.232 3.251 2.002
H 2.325 2.027 3.464

Bond lengths, start to saddle to product (Å; atoms in order): P9–C10 1.83, 2.33, 2.74; C8–C10 2.81, 2.04, 1.52; P9–O24 2.88, 1.96, 1.78